[1,4] hydrogen shift, calculated barrier and reaction energy (electronic energies, gas phase; closed-shell steps only; machine-learned potential)

(barrier, reaction energy; kJ/mol)
- COC(C)(C)/C(N)=C(\O)S → COC(C)(C)/C([NH3+])=C(\O)[S-]: 59 ± 3, 20 ± 3
- C=NC(=S)C(=S)NO → C=[NH+]C(=S)/C([S-])=N/O: 91 ± 2, 76 ± 2
- NOBC(=C=O)NS → NOB/C(C=O)=[NH+]/[S-]: 117 ± 3, 2 ± 2
- C[C@](F)(S)[C@]1(C)C=C1O → C[C@](F)([S-])[C@]1(C)CC1=[OH+]: 117 ± 3, 96 ± 3
- CC1N[N+]([S-])=[Si]1C → CC1=[Si](C)N(S)N1: 196 ± 9, 24 ± 9
- COC#CN(C)[SiH2]O → C=[N+](/[C-]=C/OC)[SiH2]O: 212 ± 3, 85 ± 2
- CCN=C=C=C(F)CC → C/C=N\[C]/C=C(/F)CC: 233 ± 3, 18 ± 3
- CC(N)C(=O)C=O → CC(=[NH2+])/C([O-])=C\O: 260 ± 9, 88 ± 2
- C=C1C2CNCN12 → CC1=[N+]2[CH-]NCC12: 267 ± 2, 223 ± 2
- N=C1CC(=S)/C(=C/N)N[SiH]1O → N=C1CC([S-])=C(CN)[NH+]=[Si]1O: 270 ± 3, 141 ± 9
- CN1CN1C(N)=O → CN1[CH-]/[N+]1=C(/N)O: 285 ± 2, 273 ± 2
- CC1C=CP(C)N1 → CC1CC=P(C)=N1: 315 ± 2, 151 ± 2